[3,3] sigmatropic shift: 10 computed examples (gas phase, no zero-point energy; closed-shell steps only)

(barrier, reaction energy; kJ/mol)
C=C(C)OC(C)C(=C)C>>C/C=C(/C)CCC(C)=O  141 ± 2  -71 ± 2
C=CC(C/C(C)=C\Br)C(=O)O>>C=C(C)C(Br)C/C=C/C(=O)O  167 ± 3  -17 ± 3
C=C(C)C(C)ON=C=O>>C/C=C(\C)CC(=O)N=O  135 ± 3  34 ± 9
C=NOCC(C)=C(C)C>>C=C(C)C(C)(C)CN=O  153 ± 3  20 ± 3
C/C=C/N(C=S)O/C(Br)=C\C>>C[C@H](/C=N/C=S)[C@H](C)C(=O)Br  44 ± 3  -235 ± 3
C#CSC(C=C)CO>>OC/C=C\CC=C=S  88 ± 2  -59 ± 2
C/C=C1/CCC(=O)C(=O)O1>>CC1OC(=C=O)CCC1=O  236 ± 2  96 ± 2
C=C1CC(=C=NO)OC1C>>C/C=C1/CC(=O)/C(=N\O)C1  197 ± 9  -160 ± 3
C#COC(O)/C=N/C>>CN(C=C=O)/C=C\O  100 ± 3  -84 ± 2
C=C(F)SC1C=CNC1>>FC(=S)CC1C=CCN1  91 ± 3  -27 ± 3